Addition, calculated barrier and reaction energy (electronic energies, gas phase; relative to separate molecules; closed-shell steps only; from a machine-learned potential)

(barrier, reaction energy; eV)
COOC(=S)S.O/N=C(\Cl)N=S | COOC(=S)SS/N=C(/Cl)NO | 0.05 ± 0.09 | -1.52 ± 0.09
C=C(C)P(C)F.F[C@@H]1C(=S)[C@@H]1F | C=C(C[C@]1(S)[C@H](F)[C@@H]1F)P(C)F | 0.36 ± 0.04 | -1.63 ± 0.04
C=CC(C)=S.N#C[SiH](O)F | C/C(S)=C/C[Si](O)(F)C#N | 0.91 ± 0.03 | -1.43 ± 0.03
C/C=C/ONC.S=CCC1C=C1 | C=C[C@@H](ONC)[C@@H]1C[C@H]1CC=S | 1.00 ± 0.04 | -2.10 ± 0.04
C/C=C(/Cl)Br.FC1=CC1(F)Cl | C=C[C@@](Cl)(Br)[C@@H]1[C@@H](F)[C@@]1(F)Cl | 1.46 ± 0.04 | -1.68 ± 0.03
C[C@@H](N)[C@@H](S)Br.ClC=C=C=CBr | C[C@@H](N)[C@H](Br)S[C@@H](Cl)C#CCBr | 1.61 ± 0.04 | -1.30 ± 0.04
CC(C)/C=C/P.O=C(F)ON1ON1F | CC(C)[C@@H](C=P)O[C@@H](F)ON1ON1F | 1.64 ± 0.04 | -0.01 ± 0.04
C=CSN.OC1=C([SiH3])C1 | C[C@@H](SN)[C@@]1([SiH3])C=C1O | 1.65 ± 0.03 | -0.99 ± 0.03
C=NCC(=N)F.CCC(=O)[SiH3] | C=NC/C(F)=N/C(O)([SiH3])CC | 1.70 ± 0.03 | -0.36 ± 0.03
C=NC/C=N/O.C[C@@]12PN1[C@H]2Br | CN(C/C=N/O)P1N2[C@@H](Br)[C@@]21C | 1.74 ± 0.04 | -1.53 ± 0.04
C/C=N/C=C\F.OCN1CC1O | C[C@@H](N/C=C\F)OCN1C[C@H]1O | 1.76 ± 0.04 | -0.64 ± 0.04
C/C(F)=C\O.N#COCCCl | C/C(F)=C\OC(=N)OCCCl | 1.79 ± 0.03 | -1.15 ± 0.03
C1CC2=C(C2)N1.C=CC1(N)CO1 | N[C@@]1(CC[C@@]23CCN=C2C3)CO1 | 1.84 ± 0.04 | -1.70 ± 0.04
O=Cc1cccs1.OC/C(O)=N\S | O=CC1=CCC(N(S)/C(O)=C/O)S1 | 2.16 ± 0.04 | 0.37 ± 0.04
C/N=C(/O)ON.S=C=NP1C=N1 | C=NC(O)(ON)/C(S)=N\P1C=N1 | 2.49 ± 0.04 | 0.31 ± 0.04